[1,3] shift of a group: 16 computed examples (gas phase, electronic energies; closed-shell steps only; machine-learned potential)

(reaction energy, barrier; kcal/mol)
CC1=CC2CN(C1)/C2=C\CS | CC1=C[C@@H]2C[C@H](CS)C2=NC1 | -21.0 ± 0.8 | 44.6 ± 2.1
C/N=C/C(C)C(=O)Br | CN(C)/C=C\C(=O)Br | 4.3 ± 0.6 | 81.7 ± 0.6
CC=C=C(SC)C(C)O | C/C=C(O)/C(=C\C)SC | -13.0 ± 0.6 | 64.9 ± 0.6
C/C=C1\N=C=CCCC1C | C/C=C1/[C@@H](C)CC[C@@H]1C#N | -41.8 ± 0.7 | 52.4 ± 2.1
C#C[SiH2][Si](C)(F)S | C[Si](F)(S)C=C=[SiH2] | 17.0 ± 0.5 | 48.9 ± 0.6
CC/C(C)=C(\N)CO | C=C(N)C(C)(O)CC | -4.7 ± 0.6 | 68.6 ± 0.6
C=C(F)O[C@@H]1C[C@H]1F | O=C(F)C[C@@H]1C[C@H]1F | -33.7 ± 0.6 | 75.1 ± 0.8
COC#CC1=CCCP1 | CC(=C=O)C1=CCCP1 | -41.9 ± 0.6 | 51.4 ± 2.1
CN(C)/C(O)=C\Cl | C/N=C(\O)C(C)Cl | -20.7 ± 0.5 | 82.8 ± 0.5
OC1CC=C(Cl)O1 | O=C(Cl)[C@@H]1C[C@H]1O | 1.6 ± 0.5 | 45.5 ± 0.5
CCC(=C=O)C1COC1 | CCC1=CCOCC1=O | -31.5 ± 0.4 | 64.4 ± 0.5
C=C(COC)SC=O | COCC(=S)CC=O | 1.8 ± 0.6 | 42.0 ± 0.6
CC(=S)OC(C)Br | CC(=O)SC(C)Br | -9.9 ± 0.5 | 51.6 ± 0.5
CC(O)=C=C1CO1 | C/C(O)=C1/CC1=O | -22.4 ± 0.3 | 34.7 ± 2.0
C#CC(F)SOCC | CCOSC=C=CF | -0.1 ± 0.6 | 59.7 ± 0.6
COC1C(C)=C1S | COC1(S)C=C1C | 1.8 ± 0.5 | 55.1 ± 0.5